Calculated reaction path (electronic energies, gas phase; ±0.03 eV)

C=C(F)C(C)C(O)O → C=C(F)C(C)C=O.O (loss of water)

Start (Å)
C -1.51 -0.79 -1.93
C -0.46 -0.77 -1.12
F 0.68 -1.39 -1.50
C -0.36 -0.11 0.22
C 0.30 -1.02 1.25
C 0.35 1.24 0.10
O 0.31 1.82 1.38
O 1.66 1.16 -0.38
H -1.46 -1.29 -2.89
H -2.42 -0.31 -1.63
H -1.37 0.11 0.54
H -0.25 -1.96 1.33
H 1.32 -1.28 0.97
H 0.32 -0.54 2.22
H -0.17 1.87 -0.62
H 0.77 2.67 1.32
H 2.15 0.53 0.15

Saddle point (Å), 1.95 eV above the start
C -1.36 -0.98 -1.92
C -0.40 -0.74 -1.04
F 0.86 -1.15 -1.32
C -0.48 -0.03 0.27
C 0.12 -0.84 1.42
C 0.10 1.38 0.19
O 0.40 1.99 1.31
O 1.67 1.31 -0.32
H -1.15 -1.49 -2.84
H -2.37 -0.66 -1.70
H -1.54 0.14 0.47
H -0.42 -1.78 1.53
H 1.16 -1.08 1.24
H 0.05 -0.27 2.34
H -0.35 1.97 -0.61
H 1.59 1.77 0.75
H 1.99 0.40 -0.34

Product (Å), 0.26 eV from the start
C -1.18 -1.05 -1.80
C -0.40 -0.75 -0.77
F 0.91 -1.08 -0.81
C -0.76 -0.04 0.50
C -0.40 -0.83 1.74
C -0.10 1.33 0.48
O 0.69 1.70 1.32
O 2.43 1.54 -1.35
H -0.78 -1.56 -2.66
H -2.23 -0.80 -1.77
H -1.84 0.15 0.45
H -0.91 -1.79 1.74
H 0.67 -1.01 1.79
H -0.68 -0.28 2.63
H -0.37 1.97 -0.37
H 2.48 1.86 -0.45
H 2.35 0.59 -1.25

Changing bonds at start, saddle and product (Å; atoms numbered as listed): C6–O8 1.40, 1.65, 3.12; O7–H16 0.96, 1.34, 2.52; O8–H16 2.44, 1.16, 0.96


C=CC[C@H]1CC[C@H](C(F)(F)F)C1=O → C=CCOC1=CCCC1C(F)(F)F ([3,3] sigmatropic shift)

Start (Å)
O 0.48 -2.16 -0.64
C 0.55 -0.98 -0.43
C 1.24 -0.35 0.79
C 0.72 1.09 0.83
C 0.35 1.43 -0.63
C -0.09 0.11 -1.28
C 2.74 -0.42 0.64
F 3.19 -1.68 0.60
F 3.36 0.19 1.66
F 3.15 0.19 -0.48
C -1.61 -0.12 -1.33
C -2.28 0.01 0.00
C -2.71 -1.02 0.72
H 0.99 -0.93 1.68
H 1.44 1.78 1.24
H -0.17 1.11 1.46
H -0.43 2.19 -0.68
H 1.22 1.82 -1.15
H 0.30 0.01 -2.29
H -1.78 -1.13 -1.73
H -2.04 0.59 -2.04
H -2.39 1.01 0.40
H -2.61 -2.04 0.36
H -3.17 -0.88 1.69

Saddle point (Å), 2.18 eV above the start
O 0.07 -1.93 -0.12
C 0.38 -0.71 -0.33
C 1.05 0.16 0.74
C 0.82 1.60 0.26
C 0.51 1.49 -1.25
C -0.02 0.09 -1.38
C 2.52 -0.17 0.86
F 2.74 -1.44 1.18
F 3.10 0.59 1.81
F 3.18 0.08 -0.28
C -2.26 0.06 -0.54
C -2.19 -0.76 0.56
C -1.81 -2.09 0.39
H 0.61 -0.05 1.71
H 1.66 2.25 0.47
H -0.05 2.00 0.77
H -0.20 2.25 -1.58
H 1.42 1.61 -1.85
H -0.39 -0.32 -2.31
H -2.46 -0.38 -1.51
H -2.41 1.12 -0.45
H -2.12 -0.32 1.54
H -2.03 -2.58 -0.55
H -1.66 -2.74 1.24

Product (Å), 0.79 eV from the start
O -0.26 -1.26 0.77
C 0.21 -0.11 0.25
C 1.32 0.56 1.02
C 1.39 1.94 0.36
C 0.75 1.77 -1.04
C -0.11 0.55 -0.87
C 2.63 -0.19 0.90
F 2.57 -1.43 1.39
F 3.60 0.45 1.57
F 3.04 -0.28 -0.38
C -3.38 -1.07 -0.96
C -2.59 -1.29 0.09
C -1.25 -1.94 -0.00
H 1.10 0.60 2.08
H 2.40 2.33 0.32
H 0.79 2.63 0.95
H 0.18 2.65 -1.32
H 1.51 1.61 -1.81
H -0.86 0.25 -1.58
H -3.06 -1.32 -1.96
H -4.37 -0.64 -0.85
H -2.92 -1.03 1.09
H -0.92 -2.02 -1.04
H -1.29 -2.94 0.42

Bond lengths, start to saddle to product (Å; atoms in order): C6–C11 1.54, 2.39, 3.65; O1–C13 3.65, 1.96, 1.42


NC1=C(N)C(=O)BCC1 → NC1=C2OB2CCC1N

Start (Å)
N 0.23 1.78 -1.34
C 0.04 0.63 -0.60
C -0.01 0.72 0.76
N 0.08 1.98 1.38
C -0.27 -0.43 1.61
O -0.39 -0.27 2.83
B -0.35 -1.84 0.90
C 0.07 -1.93 -0.59
C -0.06 -0.64 -1.39
H -0.08 2.62 -0.88
H -0.01 1.72 -2.31
H 0.02 1.85 2.39
H 0.93 2.47 1.16
H -0.60 -2.80 1.55
H 1.14 -2.18 -0.48
H -0.36 -2.77 -1.13
H -1.04 -0.63 -1.89
H 0.68 -0.59 -2.20

Saddle point (Å), 4.17 eV above the start
N -1.09 1.13 -1.16
C -0.30 0.29 -0.39
C 0.25 0.91 0.86
N 0.05 2.26 1.14
C 0.51 -0.18 1.61
O -0.11 -1.18 2.37
B -0.06 -1.41 0.95
C 0.61 -2.06 -0.33
C 0.51 -0.76 -1.17
H -1.58 1.84 -0.64
H -1.62 0.69 -1.89
H 0.20 2.48 2.11
H 0.56 2.90 0.54
H -1.12 -0.72 0.24
H 1.64 -2.34 -0.14
H 0.10 -2.89 -0.80
H -0.01 -0.93 -2.12
H 1.49 -0.34 -1.40

Product (Å), 1.97 eV from the start
N 0.34 1.63 -1.43
C -0.18 0.52 -0.64
C -0.01 0.74 0.86
N -0.98 1.42 1.52
C 1.02 0.06 1.43
O 0.61 -1.04 2.55
B 0.79 -1.35 1.23
C 0.31 -2.00 -0.11
C 0.47 -0.80 -1.10
H -0.05 2.51 -1.12
H 0.08 1.51 -2.40
H -1.00 1.32 2.52
H -1.86 1.58 1.07
H -1.28 0.41 -0.76
H 0.89 -2.85 -0.47
H -0.72 -2.33 -0.04
H 0.06 -1.05 -2.08
H 1.53 -0.60 -1.24

Bond lengths, start to saddle to product (Å; atoms in order): B7–H14 1.19, 1.45, 3.36; C2–H14 4.10, 1.44, 1.10; O6–B7 2.48, 1.44, 1.37